Calculated reaction energies (gas phase, no zero-point energy; reactants and products apart; closed-shell steps only; ±0.5 kcal/mol)

product, reaction energy (kcal/mol)

Reactions of C=N/C=C(\C#N)C=O
C=N[C]/C(C#N)=C\O	+25  ([1,4] hydrogen shift)
C=NC1OC=C1C#N	+23  (ring closure (ring of 4))
N#CC1(C=O)C=NC1	+13  (ring closure (ring of 4))
C=N/C=C\C#N.[C-]#[O+]	+1  (loss of carbon monoxide)


Reactions of CC(Cl)CCCF
C/C=C/CCF.Cl	+20  (loss of hydrogen chloride)
C=CCCCF.Cl	+21  (loss of hydrogen chloride)
C=CCC(C)Cl.F	+13  (loss of hydrogen fluoride)
CC(Cl)C1CC1.F	+18  (loss of hydrogen fluoride)
ClC1CCCC1.F	-2  (loss of hydrogen fluoride)


Reactions of C=C/C=C/OC(C=C)C=O
C=CC(C=O)C/C=C/C=O	-16  ([3,3] sigmatropic shift)
C=CC1=COC(/C=C/C)O1	-9


Reactions of C=C1N[SiH]1C.O=C=C/C=N/S
C[SiH]1[NH+]=C1C/C([O-])=C/C=N/S	-1  (addition)
C[Si@H]1N[C@@]12CN(S)C=CC2=O	-47  ([4+2] cycloaddition)
C=C1N[Si]1(C)C(=O)/C=C\NS	-32  (addition)